[R]N=CC=C (ring closure (ring of 4)): computed barriers for 12 substituents R (gas phase, electronic energies; lowest routes found; machine-learned potential)

R = methoxycarbonyl: C=C/C=N/C(=O)OC → COC(=O)N1C=CC1

| R | barrier (kcal/mol) | reaction energy (kcal/mol) |
|---|---|---|
| bromo | 42.3 ± 0.4 | 22.6 ± 0.3 |
| methylthio | 43.9 ± 0.4 | 24.1 ± 0.4 |
| trifluoromethoxy | 44.6 ± 0.6 | 24.9 ± 0.6 |
| carboxy | 46.8 ± 0.5 | 14.0 ± 0.5 |
| methoxycarbonyl | 47.0 ± 0.6 | 14.5 ± 0.6 |
| dimethylamino | 47.6 ± 0.5 | 27.1 ± 0.5 |
| hydroxymethyl | 48.5 ± 0.4 | 20.2 ± 0.4 |
| dihydroxyboryl | 49.7 ± 0.5 | 13.6 ± 0.5 |
| methyl | 50.5 ± 0.4 | 22.3 ± 0.4 |
| H | 50.8 ± 0.4 | 21.9 ± 0.3 |
| phenoxy | 51.4 ± 0.8 | 26.8 ± 0.8 |
| isopropyl | 52.5 ± 0.5 | 22.0 ± 0.5 |